Calculated reactions, lowest barriers found (electronic energies, gas phase; products apart; closed-shell steps only)

product, barrier, reaction energy (kcal/mol)

CCPC(=O)/N=C/NNC
CC/P=C(\[O-])N/C=[NH+]\NC	46.2 ± 0.7	+21.4 ± 0.7  ([1,3] hydrogen shift)
C=N.CCPC(=O)NC=N	56.4 ± 0.7	-1.2 ± 0.7
CC=P.CNNCN=C=O	57.0 ± 0.7	+29.6 ± 0.7
CCPC(=O)/N=[C-]/N[NH2+]C	66.0 ± 0.7	+64.6 ± 0.7  ([1,3] hydrogen shift)
CNNC/N=C1\OCCP1	95.1 ± 0.7	+16.7 ± 0.7

* * *

CC(C)C(C)(C)C(C)C=O
C/C=C/O.C=C(C)C(C)C	57.2 ± 0.4	+27.7 ± 0.4
C/C=C\O.C=C(C)C(C)C	57.2 ± 0.4	+27.5 ± 0.4
C/C(=C\O)C(C)(C)C(C)C	72.4 ± 0.4	+6.0 ± 0.4  ([1,3] hydrogen shift)
C/C(=C/O)C(C)(C)C(C)C	75.4 ± 0.4	+8.6 ± 0.4  ([1,3] hydrogen shift)
CCC(C)(C)C(C)C.[C-]#[O+]	88.6 ± 0.5	-1.2 ± 0.4  (loss of carbon monoxide)
C=C(C)C(C)C=O.CCC	106.4 ± 0.4	+19.1 ± 0.4

* * *

C=CC(=C)C(=C)OCBr
C=CC1=C(OCBr)CC1	39.0 ± 0.7	+2.0 ± 0.6  (ring closure (ring of 4))
C=C1OCCC=C1CBr	52.2 ± 0.8	-24.1 ± 0.6
C=C=C(C)C=C.O=CBr	56.0 ± 0.6	+13.2 ± 0.7
C=CC1(Br)CCOC1=C	57.3 ± 0.9	-17.9 ± 0.6

* * *

CO[C@]1(C)C[C@H]1C=O
C=C(C/C=C\O)OC	29.6 ± 0.3	-2.1 ± 0.3
CO/C(C)=C/C=C\O	42.8 ± 0.3	-3.7 ± 0.3
C=C(C/C=C/O)OC	53.6 ± 0.3	+0.8 ± 0.3

* * *

CNC(=S)C1CC1
C/N=C(/S)C1CC1	36.2 ± 0.5	+13.4 ± 0.5  ([1,3] hydrogen shift)
C=C/C=C(\S)NC	56.4 ± 2.1	+7.3 ± 0.5
C[NH+]1CCC=C1[S-]	63.2 ± 2.1	+10.4 ± 0.5  ([1,3] shift of a group)
C=C(C)C(=S)NC	69.9 ± 2.1	-9.4 ± 0.5
C=N.S=CC1CC1	85.3 ± 0.5	+36.4 ± 0.5

* * *

CC[C@H]1NN[C@@H]1N=O
CC/C=N\N/C=N\O	30.7 ± 0.6	-28.0 ± 0.6
CC[C@H]1[NH+]=N[C@@H]1N[O-]	37.4 ± 0.6	+16.4 ± 2.1  ([1,3] hydrogen shift)
CCC1NNC=[N+]1[O-]	37.7 ± 0.6	-25.9 ± 0.6  ([1,2] shift of a group)
C/C=C/NN/C=N/O	52.3 ± 0.6	-22.8 ± 0.6
CCC1[NH2+]N/C1=N\[O-]	65.9 ± 0.6	+31.7 ± 0.6  (hydrogen shift)